Calculated reaction path (gas phase, no zero-point energy; ±0.6 kcal/mol)

C[C@@]1([C@@H](N)Br)NCS1 → CC1(C=[NH2+])NCS1.[Br-] (dissociation)

Reactant (Å):
C -0.88 1.70 -0.48
C -0.31 0.38 -0.02
C 0.18 -0.50 -1.17
N 0.83 -1.67 -0.73
Br -1.37 -0.88 -2.39
N 0.74 0.57 1.01
C 0.18 -0.28 2.07
S -1.38 -0.56 1.15
H -0.12 2.23 -1.06
H -1.13 2.29 0.39
H -1.77 1.56 -1.10
H 0.85 0.08 -1.81
H 0.18 -2.26 -0.21
H 1.21 -2.20 -1.50
H 1.62 0.18 0.68
H 0.73 -1.21 2.24
H 0.03 0.25 3.00

Transition state (Å), 26.6 kcal/mol above it:
C -0.71 1.67 -0.57
C -0.15 0.41 0.04
C 0.54 -0.44 -0.98
N 0.45 -1.72 -1.01
Br -2.30 -1.10 -2.04
N 0.79 0.67 1.16
C 0.26 -0.31 2.13
S -1.25 -0.58 1.11
H 0.09 2.22 -1.08
H -1.10 2.29 0.24
H -1.50 1.43 -1.28
H 1.24 0.04 -1.66
H -0.35 -2.12 -0.53
H 0.91 -2.25 -1.73
H 1.77 0.56 0.94
H 0.86 -1.22 2.23
H 0.07 0.13 3.10

Product (Å), at 17.6 kcal/mol:
C -0.83 1.35 -0.61
C -0.01 0.34 0.15
C 0.68 -0.68 -0.69
N 0.17 -1.19 -1.74
Br -2.77 -1.52 -1.64
N 0.83 0.90 1.20
C 0.58 -0.07 2.27
S -0.88 -0.74 1.39
H -0.16 1.96 -1.23
H -1.33 1.99 0.10
H -1.57 0.87 -1.25
H 1.66 -1.03 -0.35
H -0.93 -1.15 -1.91
H 0.65 -1.96 -2.19
H 1.80 1.03 0.95
H 1.36 -0.82 2.41
H 0.33 0.39 3.22

Bond lengths, start to saddle to product (Å; atoms in order): C3-Br5 2.01, 3.10, 3.68